Calculated reactions (gas phase, no zero-point energy; relative to separate molecules; from a machine-learned potential, ±2 kJ/mol)

reactant: CC(/C=[CH:1]/C)=[O:2].N[OH:3]
product: C/C(=C/[CH:1](C)[O:3]N)[OH:2]
bonds: broken O3-H4; formed C1-O3, O2-H4
reaction energy: -42 kJ/mol
barrier: 92 kJ/mol

reactant: CC(=O)/[CH:1]=[CH:2]/C.N[OH:3]
product: CC(=O)[CH2:1][CH:2](C)[O:3]N
bonds: broken O3-H4; formed C1-H4, C2-O3
reaction energy: -67 kJ/mol
barrier: 200 kJ/mol

reactant: CC(=O)/[CH:1]=[CH:2]/C.N[OH:3]
product: CC(=O)[CH:1]([CH2:2]C)[O:3]N
bonds: broken O3-H4; formed C1-O3, C2-H4
reaction energy: -59 kJ/mol
barrier: 207 kJ/mol

reactant: CC(=O)/[CH:1]=[CH:2]/C.O[NH2:3]
product: CC(=O)[CH:1]([CH2:2]C)[NH:3]O
bonds: broken N3-H4; formed C1-N3, C2-H4
reaction energy: -76 kJ/mol
barrier: 216 kJ/mol